Addition, calculated barrier (electronic energies, gas phase; relative to separate molecules; closed-shell steps only; machine-learned potential, ±3 kJ/mol)

(barrier; kJ/mol)
NC(=S)CBr.O[C@H]1C=C[C@H]1S → O[C@@H]1[C@H](S)C[C@@H]1NC(=S)CBr: 264
CNC(C)(N)Cl.O=C=C=NSS → CC(N)(Cl)NC/C(C=O)=N\SS: 136
C=C(Cl)CO.C[Si](C)(N)S → C[Si](C)(S)NCC(Cl)CO: 214
CC(=N)BO.CC(=S)/N=C/Br → CC(=N)B(O)SC(C)/N=C/Br: 55
CC(C)=C(F)Cl.Oc1cnsc1 → C=C(C)[C@](F)(Cl)[C@@]1(O)C=NSC1: 195
CSCC(=O)O.O=CC1OC1=O → CSCC(=O)O[C@]1(O)O[C@@H]1C=O: 40
CC1=C(NS)C1.OCPS → C[C@H]1C[C@]1(NS)OCPS: 153
C[C@H](Br)[C@H](C)Br.OC#COC=S → C[C@H](Br)[C@](C)(Br)[C@@H](S)OC#CO: 313
C=C=CCCP.O=CC12C=C1O2 → C#C[C@H](CCP)[C@H](O)[C@]12C=C1O2: 83
CC/N=C/CN.NC1C=C1Br → C/C=N/[C@H](CN)[C@@]1(Br)C[C@@H]1N: 85